Loss of hydrogen sulfide: 6 computed examples (electronic energies, gas phase; products apart; closed-shell steps only)

(reaction energy, barrier; kcal/mol)
C=C1CCN(C)C1(O)S → C=C1CCN(C)C1=O.S: -9 ± 1, 16 ± 1
CCC1=CCC(O)(S)S1 → CCC1=CCC(=O)S1.S: 0 ± 1, 38 ± 1
COC[C@](N)(S)[C@@H](C)Cl → COCC(=N)C(C)Cl.S: 16 ± 1, 43 ± 1
CC(O)(S)P/C=C/N → CC(=O)P/C=C/N.S: 9 ± 1, 45 ± 1
CC1=C(C)C(C)(S)CP1 → C=C1PCC(C)=C1C.S: 18 ± 1, 58 ± 1
C[C@]12C[C@@]1(O)C[C@@H]2S → C[C@@]12C=C[C@]1(O)C2.S: 38 ± 1, 75 ± 2